Calculated reactions and barriers (gas phase, no zero-point energy; products apart; closed-shell steps only; from a machine-learned potential)

reactant: CC(C)SCC[CH2:1][CH2:2][OH:3]
product: CC(C)SCC[CH:1]=[CH2:2].[OH2:3]
bonds: broken C1–H4, C2–O3; formed O3–H4
reaction energy: 48 ± 3 kJ/mol
barrier: 301 ± 3 kJ/mol

reactant: C[CH:1](C)[S:2][CH2:3]CCCO
product: C[C:1](C)=[S:2].OCCC[CH3:3]
bonds: broken C1–H4, S2–C3; formed C3–H4
reaction energy: 68 ± 3 kJ/mol
barrier: 322 ± 9 kJ/mol

reactant: CC(C)SCC[CH2:1][CH2:2][OH:3]
product: CC(C)SCC[CH3:1].[CH2:2]=[O:3]
bonds: broken C1–C2, O3–H4; formed C1–H4
reaction energy: 74 ± 3 kJ/mol
barrier: 395 ± 3 kJ/mol